Computed reactions and barriers (gas phase, electronic energies; products apart; ±2 kJ/mol)

C=CO[CH:3]([N:2]=C=[CH2:1])[OH:4]>>C([CH3:1])#[N:2].C=CO[CH:3]=[O:4]
broken N2–C3, O4–H5; formed C1–H5
Ea = 92 kJ/mol; reaction energy -100 kJ/mol

C=[C:1]=N[CH:2](O)[O:3]C=[CH2:4]>>C=[C:1](/N=[CH:2]/O)[CH2:4]C=[O:3]
broken C2–O3; formed C1–C4
Ea = 97 kJ/mol; reaction energy -121 kJ/mol

C=C=N[CH:1]([OH:2])[O:3]C=[CH2:4]>>C(=[O:3])[CH3:4].C=C=N[CH:1]=[O:2]
broken C1–O3, O2–H5; formed C4–H5
Ea = 138 kJ/mol; reaction energy -1 kJ/mol

C=[C:1]=N[CH:2](O)[O:3][CH:4]=C>>C=[C:4]=[O:3].C=[CH:1]/N=[CH:2]/O
broken C2–O3, C4–H5; formed C1–H5
Ea = 182 kJ/mol; reaction energy -26 kJ/mol

C=C=N[CH:1]([OH:2])[O:3]C=C>>C=C=N[CH:1]=[O:2].C=C[OH:3]
broken C1–O3, O2–H4; formed O3–H4
Ea = 197 kJ/mol; reaction energy 38 kJ/mol